Computed reactions and barriers (gas phase, electronic energies; products apart)

FCC1=C=[CH:1][CH2:2][CH2:3][O:4]1>>FCC(C#[CH:1])=[O:4].[CH2:2]=[CH2:3]
broken C1-C2, C3-O4
activation energy 36.3 ± 0.6 kcal/mol, ΔE = +5.3 ± 0.6 kcal/mol

FC[C:1]1=C=C[CH2:2][CH2:3][O:4]1>>FC[C:1]#CC=[CH2:2].[CH2:3]=[O:4]
broken C1-O4, C2-C3
activation energy 37.4 ± 0.6 kcal/mol, ΔE = +6.7 ± 0.6 kcal/mol

FC[C:1]1=C=[CH:2]C[CH2:3][O:4]1>>FC[C:1]#C[CH2:2]C[CH:3]=[O:4]
broken C1-O4, C3-H5; formed C2-H5
activation energy 51.1 ± 0.6 kcal/mol, ΔE = -23.2 ± 0.6 kcal/mol

FC[C:1]1=C=CC[CH2:2][O:3]1>>FC[CH:1]=C=CC[CH:2]=[O:3]
broken C1-O3, C2-H4; formed C1-H4
activation energy 62.8 ± 0.6 kcal/mol, ΔE = -23.9 ± 0.6 kcal/mol

OC1=C[N:1](P)[O:2]1>>OC(/C=[N:1]/P)=[O:2]
broken N1-O2
activation energy 12.3 ± 0.4 kcal/mol, ΔE = -73.3 ± 0.5 kcal/mol

OC1=C[N:1](P)[O:2]1>>OC(/C=[N:1]\P)=[O:2]
broken N1-O2
activation energy 16.6 ± 2.1 kcal/mol, ΔE = -75.4 ± 0.5 kcal/mol